Computed reactions, easiest found (gas phase, electronic energies; reactants and products apart; closed-shell steps only; from a machine-learned potential)

{
 "reactant": "COCC(=O)NN",
 "reactions_kcal_mol": [
  {
   "product": "COC/C(O)=N\\N",
   "barrier": 54.2,
   "reaction_energy": 12.8,
   "error": 0.5,
   "type": "[1,3] hydrogen shift"
  },
  {
   "product": "CO/C=C(/O)NN",
   "barrier": 70.3,
   "reaction_energy": 26.4,
   "error": 0.5,
   "type": "[1,3] hydrogen shift"
  },
  {
   "product": "NNC1(O)COC1",
   "barrier": 85.7,
   "reaction_energy": 27.9,
   "error": 0.5
  }
 ]
}

* * *

{
 "reactant": "CC1=CN(/N=C/O)CN1",
 "reactions_kcal_mol": [
  {
   "product": "CC1=CN(NC=O)CN1",
   "barrier": 35.6,
   "reaction_energy": -11.5,
   "error": 0.6,
   "type": "[1,3] hydrogen shift"
  },
  {
   "product": "CC1=NCN2N[C@H](O)[C@H]12",
   "barrier": 56.3,
   "reaction_energy": -0.5,
   "error": 0.7
  },
  {
   "product": "C=NC(C)/C=N/N=C/O",
   "barrier": 69.7,
   "reaction_energy": 0.6,
   "error": 0.6
  }
 ]
}

* * *

{
 "reactant": "C=CC(OC(=O)C[N+](=O)[O-])c1ccc(F)cc1",
 "reactions_kcal_mol": [
  {
   "product": "C=CC(OC(=O)O[N+](=C)[O-])c1ccc(F)cc1",
   "barrier": 65.3,
   "reaction_energy": 16.1,
   "error": 1.2,
   "type": "[1,3] shift of a group"
  }
 ]
}

* * *

{
 "reactant": "C=CC(C=O)OC(C)=O",
 "reactions_kcal_mol": [
  {
   "product": "CC(=O)OC/C=C/C=O",
   "barrier": 45.1,
   "reaction_energy": -4.6,
   "error": 0.4,
   "type": "[3,3] sigmatropic shift"
  },
  {
   "product": "C/C=C(/C=O)OC(C)=O",
   "barrier": 46.4,
   "reaction_energy": -6.5,
   "error": 0.4
  },
  {
   "product": "C=C[C@H]1OC(=C)O[C@H]1O",
   "barrier": 56.6,
   "reaction_energy": 17.4,
   "error": 0.4
  },
  {
   "product": "CC1(O)CC=C(C=O)O1",
   "barrier": 61.3,
   "reaction_energy": -0.9,
   "error": 0.4
  },
  {
   "product": "C=C1O[C@H](C)[C@H](C=O)O1",
   "barrier": 63.7,
   "reaction_energy": 13.1,
   "error": 0.4
  },
  {
   "product": "CC(=O)OC1C=CCO1",
   "barrier": 64.8,
   "reaction_energy": -6.0,
   "error": 0.4
  },
  {
   "product": "C=CC=C=O.CC(=O)O",
   "barrier": 69.1,
   "reaction_energy": 8.8,
   "error": 0.4,
   "type": "loss of acetic acid"
  },
  {
   "product": "C=C/C(=C\\O)OC(C)=O",
   "barrier": 69.6,
   "reaction_energy": 6.7,
   "error": 0.4,
   "type": "[1,3] hydrogen shift"
  },
  {
   "product": "C=CC(C=O)OC(=C)O",
   "barrier": 75.7,
   "reaction_energy": 27.8,
   "error": 0.4,
   "type": "[1,3] hydrogen shift"
  }
 ]
}

* * *

{
 "reactant": "CC1=CC(N(C)N)O1",
 "reactions_kcal_mol": [
  {
   "product": "CC(=O)/C=C/N(C)N",
   "barrier": 6.7,
   "reaction_energy": -26.8,
   "error": 0.6,
   "type": "ring opening"
  },
  {
   "product": "C#CC.CN(N)C=O",
   "barrier": 52.5,
   "reaction_energy": 3.6,
   "error": 0.6,
   "type": "retro-[2+2] cycloaddition"
  },
  {
   "product": "C=NN.CC1C=CO1",
   "barrier": 63.5,
   "reaction_energy": 21.0,
   "error": 0.6
  }
 ]
}

* * *

{
 "reactant": "BN(N)/C=N/C.C=CC(=N)N",
 "reactions_kcal_mol": [
  {
   "product": "C/N=C/N(N)BCCC(=N)N",
   "barrier": 15.9,
   "reaction_energy": -34.3,
   "error": 0.8,
   "type": "addition"
  }
 ]
}

* * *

{
 "reactant": "C=C/C=C/CC(=O)O",
 "reactions_kcal_mol": [
  {
   "product": "O=C(O)CC1C=CC1",
   "barrier": 45.4,
   "reaction_energy": 10.8,
   "error": 0.3,
   "type": "ring closure (ring of 4)"
  },
  {
   "product": "O[C@]12C[C@H]1C=CCO2",
   "barrier": 70.3,
   "reaction_energy": 29.9,
   "error": 0.3
  },
  {
   "product": "C=CC1CCC(=O)O1",
   "barrier": 70.5,
   "reaction_energy": -4.3,
   "error": 0.3
  },
  {
   "product": "C/C=C\\C=C\\C(=O)O",
   "barrier": 72.1,
   "reaction_energy": -3.8,
   "error": 0.3,
   "type": "[1,5] hydrogen shift"
  },
  {
   "product": "C=C/C=C/C.O=C=O",
   "barrier": 75.0,
   "reaction_energy": -6.0,
   "error": 0.3,
   "type": "loss of carbon dioxide"
  },
  {
   "product": "C=C/C=C/C=C=O.O",
   "barrier": 78.1,
   "reaction_energy": 33.1,
   "error": 0.3,
   "type": "loss of water"
  },
  {
   "product": "OC1CC=C=CCO1",
   "barrier": 100.8,
   "reaction_energy": 50.2,
   "error": 0.3
  }
 ]
}

* * *

{
 "reactant": "S=C1CCNN1.SC1=CCC=N1",
 "reactions_kcal_mol": [
  {
   "product": "SC1=N[C@H]2C[C@@H]1[C@@]1(CCNN1)S2",
   "barrier": 17.1,
   "reaction_energy": -21.1,
   "error": 0.8,
   "type": "[4+2] cycloaddition"
  },
  {
   "product": "SC1=NC(SC2=NNCC2)CC1",
   "barrier": 18.7,
   "reaction_energy": -21.3,
   "error": 0.8,
   "type": "addition"
  },
  {
   "product": "S[C@H]1N=CC[C@@H]1SC1=NNCC1",
   "barrier": 28.4,
   "reaction_energy": -17.1,
   "error": 0.8,
   "type": "addition"
  }
 ]
}